Isomers by computed energy, kJ/mol (gas phase, electronic energies; best shapes found; ±2 kJ/mol)

BrC1=CCC=CC1  0
BrC1=CC=CCC1  1
BrC1=CCCC=C1  6
BrC1=CC[C@@H]2C[C@H]12  53
C=C/C=C(/Br)C=C  79

CC(CC=O)P(C)CN  0
CC1CCOCP1CN  13
C=CC(C)P(CN)CO  66
CC1C2COC[PH]12CN  264

CS[C@@H]1NS[C@@H](C)S1  0
CSC(C)SNC=S  9
CS[C@@H]1C[C@@H](S)NS1  11
CSC(C)S/N=C/S  43

C#CC1CC=C(C)N1  0
C=C=C(C)C=C=CN  88
C#CC(N)CC#CC  111
C=C1NC1CC#CC  132

N[C@@H]1CO[C@H](CF)O1  0
COC(CF)OC=N  42
N=CCOC(O)CF  48

C[C@@]12S[C@@H]1CCC2=O  0
CC1(S)C=CCC1=O  26
C[C@@]12C=CC[C@]1(O)S2  65
CC1(S)C=CC=C1O  66
C=CCC(=O)C(C)=S  102
C/C=C\C1(C)SC1=O  103

CS[C@@H]1NO[C@@H](N)O1  0
CSC(O)NOC=N  16
CSC(NO)OC=N  26

CC(C)(C)C1=C(S)COC1  0
COCC(=C=S)C(C)(C)C  77
C/[O+]=C\C([S-])=C\C(C)(C)C  162
COC1C(S)=C1C(C)(C)C  166

C=C(/N=C(\C)N)C(C)=S  0
CC1=C(/N=C(\C)N)CS1  5
CC(=N)NC1=C(C)SC1  18
C=C(N)/N=C1/CSC1C  43
C=C1SC/C1=N/C(C)N  56
C=C(N)N=C=C(C)SC  97

C/C(C#N)=C\C(C)O  0
C[C@@H]1O[C@H]1[C@@H](C)C#N  47
CC(=C=N)[C@@H]1C[C@H]1O  149